Computed reactions and their energies (gas phase, electronic energies; reactants and products apart)

reaction, reaction energy (kJ/mol)
CO/C(F)=C/NO>>COC(O)(F)C=N,-228 ± 2
CO/C(F)=C/NO>>COC(F)/C=[NH+]/[O-],-21 ± 2
CO/C(F)=C/NO>>COC(F)=C=N.O,-23 ± 2
C=C(C(=O)O)C(N)/C=C\C>>C=C[C@@H]1[C@H](N)[C@@]1(C)C(=O)O,+11 ± 3
C=C(C(=O)O)C(N)/C=C\C>>C[C@@H]1C[C@]2(C(=O)O)[C@H]1[C@@H]2N,+27 ± 3
C=C(C(=O)O)C(N)/C=C\C>>C=C1C(=O)O[C@@H](CC)[C@H]1N,-36 ± 3
C=C(C(=O)O)C(N)/C=C\C>>C=C1C(=O)O[C@@H](C)C[C@@H]1N,-39 ± 3
C=C(C(=O)O)C(N)/C=C\C>>C/C=C\[C@@H](N)[C@]1(C)OC1=O,+95 ± 3
C=C(C(=O)O)C(N)/C=C\C>>C[C@@H]1C[C@@]2(C(=O)O)[C@@H]1[C@@H]2N,+37 ± 3
CNC(F)(OO)C(=O)Cl>>CNC1(F)OOC1=O.Cl,+43 ± 3
CNC(F)(OO)C(=O)Cl>>C/N=C(/OO)C(=O)Cl.F,+45 ± 3
C1NOC2=C1C2.CCB(C)CC>>C=C1ONCC1(C)B(CC)CC,-345 ± 4
C1NOC2=C1C2.CCB(C)CC>>CC[B-](C)(CC)[OH+]NCC1=C=C1,-9 ± 4
CC/N=C\CO.O=CCC#CF>>C/C=N\[C@@H](CO)[C@@H](O)CC#CF,-92 ± 4
CC/N=C\CO.O=CCC#CF>>CC#CF.CC/N=C\COC=O,-66 ± 4
C=C=C1[C@@H]2C[C@H]1N(C)C2>>C=CC1=CCC1CN=C,-68 ± 3
C=C=C1[C@@H]2C[C@H]1N(C)C2>>C=CC1=CCC1/C=N/C,-86 ± 3
C=CC(C)/C(C)=N\N>>CC1=NN[C@@H](C)[C@@H]1C,-92 ± 2
S=C(Cl)C1=C(S)CNC1>>S=C1CNC/C1=C(/S)Cl,+2 ± 3
S=C(Cl)C1=C(S)CNC1>>SC1=CNC/C1=C(/S)Cl,+15 ± 3
CC(C)(Cl)N1CN1>>[CH2-]/[NH+]=N/C(C)(C)Cl,+14 ± 2
CC(C)(Cl)N1CN1>>C=NN=C(C)C.Cl,-13 ± 2
CC(C)(Cl)N1CN1>>CC(C)=NCNCl,-22 ± 2
CC(C)(Cl)N1CN1>>C1NN1.C=C(C)Cl,+107 ± 2
C=C(N)CP.S=C=C1C=CC1>>N[C@@]1(CP)C[C@@H]2C=C(C2)C1=S,+14 ± 3
C=C(N)CP.S=C=C1C=CC1>>N[C@@H](CP)C[C@H]1C=CC1=C=S,-80 ± 3
C=C(N)CP.S=C=C1C=CC1>>CC(N)(CP)C(=S)C1=CC=C1,+14 ± 3
CC(=O)/N=C/C(=O)O>>CC(=O)/[NH+]=C/C(=O)[O-],+85 ± 2
CC(=O)/N=C/C(=O)O>>C=C([O-])/[NH+]=C/C(=O)O,+117 ± 9
CC(=O)/N=C/C(=O)O>>C=C(O)/N=C/C(=O)O,+56 ± 2
CC(=O)/N=C/C(=O)O>>CC(=O)N=C=C(O)O,+184 ± 2
C#CC(C)NO.NOC(=S)Cl>>CC(=C=CC(S)(Cl)ON)NO,-71 ± 3
C#CC(C)NO.NOC(=S)Cl>>CC(/C=C/NOC(=S)Cl)NO,-147 ± 3